Computed reactions and barriers (electronic energies, gas phase; relative to the pair in contact; products in contact; ±0.7 kcal/mol)

C[CH:3](C)C.C[Si:2](C)(C)[CH:1]=[NH2+] → C[C:3](C)(C)[CH:1]=[NH2+].C[SiH:2](C)C (exchange): broken C1–Si2, H4–C3; formed C1–C3, Si2–H4; barrier 35.5 kcal/mol, ΔE 7.3 kcal/mol